Isomers, calculated energies in kJ/mol (gas phase, electronic energies; best shapes found; ±2 kJ/mol)

isomer,energy
O=C(F)CC[SiH2]F,0
O=CCC(F)[SiH2]F,110
F[C@H]1C[C@H](F)[SiH2]O1,140
O=C(F)CC(F)[SiH3],243
O/C(F)=C/C(F)[SiH3],336

---

isomer,energy
C[NH+](OCC#N)[SiH2][S-],0
CNOC(C#N)[SiH2]S,1
CNOC1[SiH2]SC1=N,43

---

isomer,energy
CC1(C)NN=CC[SiH2]1,0
C=C(C)[SiH2]C/C=N\N,47
C=C(C)[SiH2]CCN=N,73
CC1(C)[NH2+]N=CC[SiH-]1,172

---

isomer,energy
CCCN=C=C1CC(OC)=N1,0
C=C(/N=C/[C]/N=C\CC)OC,63
C=C(N=C=C=NCCC)OC,67